Isomers, calculated energies in kcal/mol (gas phase, no zero-point energy; best shapes found; from a machine-learned potential, ±0.6 kcal/mol)

O=C(Br)C(Cl)CCO < O=C(CCO)C(Cl)Br < OC/C=C(\O)C(Cl)Br ≈ OCC/C(O)=C(\Cl)Br < O[C@@]1([C@H](Cl)Br)CCO1
0, 8, 16, 16, 18

---

C=C1SCNC1(C)O < C=NC(C)(O)C(C)=S < C=NC(C)(O)C(=C)S < C=N[C@@]1(C)O[C@@]1(C)S
0, 10, 17, 25

---

CC(=N)CC(N)=O < C=C(C)NC(N)=O < C=C(N)CC(N)=O < CC(=N)CC(=N)O < C=C(N)CC(=N)O < C=C1CC(N)(O)N1
0, 1, 4, 14, 17, 34

---

CC(C)C1=NCCC1C < CC(C)=C1NCCC1C < CC(C)C1=NCC1(C)C < C=C(C)/C(=N\C)C(C)C < C=NC(=C(C)C)C(C)C
0, 6, 20, 21, 23